Calculated reactions, lowest barriers found (electronic energies, gas phase; products apart; ±0.6 kcal/mol)

reaction, barrier, reaction energy (kcal/mol)
C/N=C(/CN)CC=O>>C/N=C1/CNC(O)C1  32  -8
C/N=C(/CN)CC=O>>C=N[C@@]1(CN)C[C@H]1O  45  20
C/N=C(/CN)CC=O>>CNC1(CC=O)CN1  59  14
C/N=C(/CN)CC=O>>CN/C(=C/N)CC=O  62  0
C/N=C(/CN)CC=O>>C=NC(=C)CN.C=O  62  31
C/N=C(/CN)CC=O>>C=CO.CN=C=CN  65  42
C/N=C(/CN)CC=O>>C/N=C(\C=C/O)CN  66  5
C/N=C(/CN)CC=O>>C=NC1(CN)CCO1  67  12